Calculated relative energies of isomers, kJ/mol (gas phase, electronic energies; best shapes found; machine-learned potential)

C/C=C/C(C=N)OC  0
C=CCC(C=N)OC  4 ± 2
C=CC(C=N)COC  9 ± 2
C=C[C@H]1[C@H](N)[C@H]1OC  47 ± 2

---

CC(C)(C)SC(=O)SNBr  0
CC(C)(C)S/C([O-])=S(#[NH+])\Br  3 ± 3
CC(C)(C)OC(=S)SNBr  51 ± 3

---

CCC(S)(CC)C(F)PC  0
CCC(CC)(SC)C(F)P  22 ± 3
CCC(C=[PH2]F)(CC)SC  23 ± 3

---

O=NC(=O)CNC(=O)F  0
N=C(COC(=O)F)N=O  53 ± 9
O=NC1(OC(=O)F)CN1  104 ± 9
C=[NH+]/C(=N/[O-])OC(=O)F  150 ± 9

---

C=C1CC(C)(C)NC1=S  0
C=C(C=C(C)C)C(N)=S  68 ± 3
C=C(C)/C=C(\C)C(N)=S  70 ± 3
CC1(C)C=C(C(N)=S)C1  94 ± 3

---

C=C(C)COCNC(=O)CF  0
CC1(C)COCN/C(=C/F)O1  72 ± 3
C=N/C(=C/F)OC(C)(C)CO  110 ± 3
C=C(C)COCN/C(O)=C/F  125 ± 3

---

C[C@@H](N)[C@@](C)(Cl)C=N  0
C[C@H]1N[C@@H](N)[C@]1(C)Cl  24 ± 2
C[C@H](Cl)[C@]1(C)N[C@H]1N  47 ± 2

---

C=C1CNCC1=S  0
C1NCC2=C1CS2  70 ± 2
C=NCC(C)=C=S  77 ± 2
CC12CN1CC2=S  107 ± 2
C=C1CN2CC12S  144 ± 2

---

O=C1CCCC1CCl  0
C=C1CCCC1(O)Cl  49 ± 2
OCC1=C(Cl)CCC1  61 ± 2
Cl[C@]12CCC[C@H]1CO2  78 ± 2

---

C#C/C(CC)=C(\C)Cl  0
C#CC1(C(C)Cl)CC1  41 ± 2
C#C[C@]1(CC)C[C@@H]1Cl  58 ± 2